Easiest reactions found, calculated (gas phase, no zero-point energy; relative to the pair in contact; products in contact; ±0.03 eV)

Reactant: BrCc1ccccc1.C=[N+]([O-])[O-]
Product: C=[N+]([O-])OCc1ccccc1.[Br-]
Barrier: 0.45 eV
Reaction energy: -0.63 eV

Reactant: BrCc1ccccc1.C=[N+]([O-])[O-]
Product: O=[N+]([O-])CCc1ccccc1.[Br-]
Barrier: 0.49 eV
Reaction energy: -1.99 eV

Reactant: BrCc1ccccc1.C=[N+]([O-])[O-]
Product: C=C1C=CC=CC1C[N+](=O)[O-].[Br-]
Barrier: 0.85 eV
Reaction energy: -0.28 eV

Reactant: BrCc1ccccc1.C=[N+]([O-])[O-]
Product: Br[CH-]c1ccccc1.C[N+](=O)[O-]
Barrier: 1.16 eV
Reaction energy: 0.76 eV

Reactant: C=C[O-].O=C(Cl)CCF
Product: C=CO.[O-]/C(Cl)=C\CF
Barrier: 0.31 eV
Reaction energy: -0.27 eV

Reactant: C=C[O-].O=C(Cl)CCF
Product: C=COC/C=C(\[O-])Cl.F
Barrier: 1.00 eV
Reaction energy: -0.57 eV

Reactant: C=C[O-].O=C(Cl)CCF
Product: C=COCCF.[C-]#[O+].[Cl-]
Barrier: 1.71 eV
Reaction energy: -0.52 eV

Reactant: C=C[O-].CN(C)CC(=O)Cl
Product: C=CO.CN(C)/C=C(\[O-])Cl
Barrier: 0.16 eV
Reaction energy: -0.21 eV

Reactant: C=C[O-].CN(C)CC(=O)Cl
Product: CC=O.CN(C)/C=C(\[O-])Cl
Barrier: 0.48 eV
Reaction energy: -0.47 eV

Reactant: C=C[O-].O=C(Cl)Cc1ccc(Cl)cc1
Product: C=CO.[O-]/C(Cl)=C\c1ccc(Cl)cc1
Barrier: 0.07 eV
Reaction energy: -0.68 eV

Reactant: C=C[O-].O=C(Cl)Cc1ccc(Cl)cc1
Product: C=C=O.C=COc1ccc(Cl)cc1.[Cl-]
Barrier: 1.82 eV
Reaction energy: 0.42 eV

Reactant: C=C[O-].O=C(Cl)Cc1ccc(Cl)cc1
Product: C=CO.[O-]/C(Cl)=C/c1ccc(Cl)cc1
Barrier: 2.72 eV
Reaction energy: 0.12 eV

Reactant: C=C[O-].O=C(Cl)Cc1ccc(Cl)cc1
Product: C=COCC(=O)c1ccc(Cl)cc1.[Cl-]
Barrier: 4.25 eV
Reaction energy: -0.42 eV

Reactant: C=C[O-].O=C(Cl)COc1ccccc1
Product: C=CO.[O-]/C(Cl)=C/Oc1ccccc1
Barrier: 0.25 eV
Reaction energy: -0.09 eV

Reactant: C=C[O-].O=C(Cl)COc1ccccc1
Product: CC=O.[O-]/C(Cl)=C/Oc1ccccc1
Barrier: 0.54 eV
Reaction energy: -0.48 eV

Reactant: C#CCC(=O)Cl.C=C[O-]
Product: C#C/C=C(/[O-])Cl.CC=O
Barrier: 0.26 eV
Reaction energy: -1.03 eV

Reactant: C#CCC(=O)Cl.C=C[O-]
Product: C=CO/C=[C-]\CC(=O)Cl
Barrier: 0.80 eV
Reaction energy: 0.51 eV

Reactant: C=C[O-].CC(=O)OCC(=O)Cl
Product: C=CO.CC(=O)O/C=C(\[O-])Cl
Barrier: 0.13 eV
Reaction energy: -0.28 eV

Reactant: C=C[O-].CC(=O)OCC(=O)Cl
Product: C=CO.CC(=O)O/C=C(/[O-])Cl
Barrier: 0.24 eV
Reaction energy: -0.21 eV

Reactant: C=C[O-].CC(=O)OCC(=O)Cl
Product: CC(=O)[O-].O=CCCC(=O)Cl
Barrier: 2.41 eV
Reaction energy: -1.58 eV

Reactant: C=CCC(=O)Cl.CC(=O)[O-]
Product: C=CCC(=O)OC(C)=O.[Cl-]
Barrier: 0.08 eV
Reaction energy: -0.92 eV

Reactant: C=CCC(=O)Cl.CC(=O)[O-]
Product: C=C/C=C(\[O-])Cl.CC(=O)O
Barrier: 0.17 eV
Reaction energy: -0.16 eV

Reactant: C=CCC(=O)Cl.CC(=O)[O-]
Product: C=CCOC(C)=O.[C-]#[O+].[Cl-]
Barrier: 1.52 eV
Reaction energy: -0.08 eV